Easiest reactions found, calculated (electronic energies, gas phase; products in contact; closed-shell steps only; machine-learned potential)

Reactions of COC(C)([O-])CSC

| product | barrier (kcal/mol) | reaction energy (kcal/mol) | kind |
|---|---|---|---|
| COC1(C)CO1.C[S-] | 29.9 ± 0.6 | +20.6 ± 0.6 |  |
| COC(C)(O)[CH-]SC | 37.6 ± 0.6 | +20.1 ± 0.6 | [1,3] hydrogen shift |
| [CH2-]C(O)(CSC)OC | 46.6 ± 0.6 | +32.5 ± 0.6 | [1,3] hydrogen shift |
| COC(C)(C[S-])OC | 53.4 ± 0.6 | -0.1 ± 0.6 | [1,4] shift of a group |

* * *

Reactions of COC(C)([O-])CCF

| product | barrier (kcal/mol) | reaction energy (kcal/mol) | kind |
|---|---|---|---|
| C=C.COC(C)=O.[F-] | 27.6 ± 0.6 | -5.8 ± 0.6 |  |
| C=CC(C)(O)OC.[F-] | 42.9 ± 0.6 | -14.0 ± 0.6 | loss of fluoride |
| [CH2-]C(O)(CCF)OC | 46.0 ± 0.6 | +34.0 ± 0.6 | [1,3] hydrogen shift |
| C=CC(C)([O-])OC.F | 47.8 ± 0.6 | -12.2 ± 0.6 | loss of hydrogen fluoride |

* * *

Reactions of COC([O-])(Cc1ccccc1)CC1CC1

| product | barrier (kcal/mol) | reaction energy (kcal/mol) | kind |
|---|---|---|---|
| COC1(Cc2ccccc2)C[CH-]CCO1 | 63.4 ± 0.8 | +32.4 ± 0.6 | [1,4] shift of a group |

* * *

Reactions of COC([O-])(CC(=O)O)CC1CCC1

| product | barrier (kcal/mol) | reaction energy (kcal/mol) | kind |
|---|---|---|---|
| COC(O)([CH-]C1CCC1)CC(=O)O | 52.7 ± 0.5 | +36.4 ± 0.5 | [1,3] hydrogen shift |
| COC1(CC(=O)O)C[CH-]CCCO1 | 69.4 ± 0.6 | +43.2 ± 2.1 | [1,4] shift of a group |
| C=C(CC)CC([O-])(CC(=O)O)OC | 83.1 ± 2.1 | -5.3 ± 0.5 |  |